Partners for C=C=CCOC: lowest calculated barriers found (electronic energies, gas phase; relative to separate molecules)

barrier and reaction energy in eV
nitrone → C=C1CN(C)OC1COC   0.59 ± 0.03   -1.84 ± 0.03
isoprene → COC/C=C1\CCC=C(C)C1   1.09 ± 0.02   -2.39 ± 0.02
acetic acid → C=C(CCOC)OC(C)=O   1.53 ± 0.02   -1.14 ± 0.02
methanol → COC/C=C(\C)OC   2.08 ± 0.02   -1.50 ± 0.01
water → C=C(O)CCOC   2.20 ± 0.01   -1.40 ± 0.01
methanethiol → C=C(CCOC)SC   2.24 ± 0.02   -1.58 ± 0.03